Calculated reaction path (gas phase, no zero-point energy; ±1.4 kcal/mol)

CC1(CF)CCCNC1 → CC1=CNCCC1.CF (loss of fluoromethane)

Start (Å)
C 0.113 -0.271 -2.049
C 0.418 0.246 -0.649
C 1.502 1.301 -0.721
F 1.042 2.437 -1.376
C -0.843 0.838 0.006
C -1.636 -0.251 0.714
C -0.810 -0.828 1.877
N 0.637 -0.778 1.647
C 0.950 -0.909 0.233
H -0.735 -0.955 -2.029
H -0.125 0.550 -2.724
H 0.969 -0.814 -2.457
H 1.814 1.611 0.280
H 2.370 0.936 -1.271
H -1.444 1.346 -0.747
H -0.555 1.602 0.736
H -2.585 0.133 1.085
H -1.878 -1.042 0.001
H -1.098 -1.866 2.055
H -1.017 -0.277 2.794
H 1.005 0.096 1.995
H 2.032 -1.007 0.111
H 0.518 -1.851 -0.113

Saddle point (Å), 93 kcal/mol above the start
C -0.212 -0.548 -2.095
C -0.036 -0.048 -0.700
C 2.372 1.448 -0.701
F 3.283 2.412 -0.945
C -1.130 0.724 -0.036
C -1.838 -0.203 0.967
C -0.798 -0.933 1.856
N 0.595 -0.567 1.609
C 0.943 -0.633 0.197
H -1.036 -1.272 -2.145
H -0.458 0.258 -2.787
H 0.684 -1.051 -2.456
H 1.526 1.811 -0.131
H 2.194 0.818 -1.566
H -1.838 1.119 -0.764
H -0.727 1.580 0.514
H -2.534 0.374 1.577
H -2.429 -0.934 0.413
H -0.876 -2.010 1.703
H -1.002 -0.750 2.910
H 0.782 0.360 1.965
H 1.954 -0.060 0.109
H 1.224 -1.652 -0.092

Product (Å), 13 kcal/mol from the start
C 0.132 -0.183 -2.344
C -0.208 -0.464 -0.915
C 2.052 1.866 0.085
F 2.717 3.073 0.226
C -1.455 0.169 -0.358
C -1.875 -0.488 0.955
C -0.665 -0.711 1.847
N 0.255 -1.610 1.169
C 0.547 -1.272 -0.156
H -0.647 -0.549 -3.017
H 0.223 0.892 -2.523
H 1.073 -0.651 -2.631
H 1.021 1.992 0.406
H 2.082 1.565 -0.958
H -2.261 0.084 -1.091
H -1.295 1.243 -0.214
H -2.613 0.122 1.475
H -2.330 -1.457 0.749
H -0.960 -1.163 2.793
H -0.194 0.257 2.064
H 1.075 -1.831 1.708
H 2.547 1.120 0.703
H 1.421 -1.759 -0.569

Bond lengths, start to saddle to product (Å; atoms in order): C2-C3 1.51, 2.84, 3.40; C9-H22 1.09, 1.17, 3.23; C3-H22 2.51, 1.76, 1.09